Lowest calculated barriers found (electronic energies, gas phase; products apart; closed-shell steps only; from a machine-learned potential)

{
 "reactant": "C=CCC1CCCC1",
 "reactions_kcal_mol": [
  {
   "product": "C1=CCCC1.C=CC",
   "barrier": 57,
   "reaction_energy": 21,
   "error": 1,
   "type": "loss of propene"
  },
  {
   "product": "C1CCC(C2CC2)C1",
   "barrier": 76,
   "reaction_energy": 6,
   "error": 2
  },
  {
   "product": "CC1CC12CCCC2",
   "barrier": 79,
   "reaction_energy": 4,
   "error": 2
  },
  {
   "product": "C/C=C/C1CCCC1",
   "barrier": 83,
   "reaction_energy": -2,
   "error": 1,
   "type": "[1,3] hydrogen shift"
  },
  {
   "product": "C1C[C@@H]2CCC[C@@H]2C1",
   "barrier": 105,
   "reaction_energy": -19,
   "error": 1
  }
 ]
}

{
 "reactant": "O=[N+]([O-])[C@H]1CC[C@@H](c2cccs2)C1",
 "reactions_kcal_mol": [
  {
   "product": "C1=CC(c2cccs2)CC1.O=NO",
   "barrier": 47,
   "reaction_energy": 19,
   "error": 1
  },
  {
   "product": "O=NO[C@H]1CC[C@@H](c2cccs2)C1",
   "barrier": 65,
   "reaction_energy": 3,
   "error": 1,
   "type": "[1,2] shift of a group"
  },
  {
   "product": "C1=CCC(c2cccs2)C1.O=NO",
   "barrier": 83,
   "reaction_energy": 19,
   "error": 2
  }
 ]
}

{
 "reactant": "C[C@H]1CC[C@@H](c2ccc(N)cc2)C1",
 "reactions_kcal_mol": [
  {
   "product": "C[C@H]1CC[C@@H](C2=CCC(=N)C=C2)C1",
   "barrier": 82,
   "reaction_energy": 26,
   "error": 1,
   "type": "hydrogen shift"
  }
 ]
}

{
 "reactant": "CS(=O)(=O)C1CCCC1",
 "reactions_kcal_mol": [
  {
   "product": "C1=CCCC1.CS(=O)O",
   "barrier": 54,
   "reaction_energy": 30,
   "error": 1
  },
  {
   "product": "C=S(=O)(O)C1CCCC1",
   "barrier": 63,
   "reaction_energy": 46,
   "error": 1,
   "type": "[1,3] hydrogen shift"
  },
  {
   "product": "CS(=O)(O)=C1CCCC1",
   "barrier": 66,
   "reaction_energy": 52,
   "error": 1,
   "type": "[1,3] hydrogen shift"
  },
  {
   "product": "CS1(=O)(O)C2CCC1C2",
   "barrier": 88,
   "reaction_energy": 68,
   "error": 1
  },
  {
   "product": "CS1(=O)=CCCCCO1",
   "barrier": 89,
   "reaction_energy": 54,
   "error": 1,
   "type": "[1,3] shift of a group"
  },
  {
   "product": "C=CCCC=S(C)(=O)O",
   "barrier": 97,
   "reaction_energy": 63,
   "error": 1
  },
  {
   "product": "CC1CCCCS1(=O)=O",
   "barrier": 113,
   "reaction_energy": -6,
   "error": 1
  }
 ]
}

{
 "reactant": "NC[C@H]1CC[C@H](C2CC2)C1",
 "reactions_kcal_mol": [
  {
   "product": "C=CC[C@H]1CC[C@H](CN)C1",
   "barrier": 72,
   "reaction_energy": -5,
   "error": 2
  },
  {
   "product": "C/C=C/[C@H]1CC[C@H](CN)C1",
   "barrier": 72,
   "reaction_energy": -8,
   "error": 2
  },
  {
   "product": "C=C1CCC(C2CC2)C1.N",
   "barrier": 76,
   "reaction_energy": 12,
   "error": 1,
   "type": "loss of ammonia"
  }
 ]
}

{
 "reactant": "O=C[C@H]1CC[C@@H](C(=O)O)C1",
 "reactions_kcal_mol": [
  {
   "product": "C=CC(C/C=C\\O)C(=O)O",
   "barrier": 68,
   "reaction_energy": 23,
   "error": 1
  },
  {
   "product": "O=C1O[C@@H](O)[C@@H]2CC[C@H]1C2",
   "barrier": 69,
   "reaction_energy": -2,
   "error": 1
  },
  {
   "product": "C=O.O=C(O)C1C=CCC1",
   "barrier": 77,
   "reaction_energy": 30,
   "error": 1,
   "type": "loss of formaldehyde"
  },
  {
   "product": "O=CC1CCC(=C(O)O)C1",
   "barrier": 78,
   "reaction_energy": 25,
   "error": 1,
   "type": "[1,3] hydrogen shift"
  },
  {
   "product": "O=C=O.O=CC1CCCC1",
   "barrier": 78,
   "reaction_energy": -3,
   "error": 1,
   "type": "loss of carbon dioxide"
  },
  {
   "product": "O.O=C=C1CCC(C=O)C1",
   "barrier": 82,
   "reaction_energy": 39,
   "error": 1,
   "type": "loss of water"
  },
  {
   "product": "O=COC(=O)C1CCCC1",
   "barrier": 86,
   "reaction_energy": 3,
   "error": 1
  },
  {
   "product": "O=C[C@H]1CC[C@@H](O)C1.[C-]#[O+]",
   "barrier": 107,
   "reaction_energy": 24,
   "error": 1,
   "type": "loss of carbon monoxide"
  }
 ]
}

{
 "reactant": "CN(C)[C@H]1CC[C@@H](Cl)C1",
 "reactions_kcal_mol": [
  {
   "product": "CN(C)C1C=CCC1.Cl",
   "barrier": 53,
   "reaction_energy": 19,
   "error": 1,
   "type": "loss of hydrogen chloride"
  },
  {
   "product": "CN(C)C1CC=CC1.Cl",
   "barrier": 56,
   "reaction_energy": 18,
   "error": 1,
   "type": "loss of hydrogen chloride"
  },
  {
   "product": "CNC.ClC1C=CCC1",
   "barrier": 63,
   "reaction_energy": 19,
   "error": 1,
   "type": "loss of dimethylamine"
  },
  {
   "product": "CN(CCl)C1CCCC1",
   "barrier": 65,
   "reaction_energy": -4,
   "error": 1
  },
  {
   "product": "C=CC(Cl)C[CH-][NH+](C)C",
   "barrier": 88,
   "reaction_energy": 73,
   "error": 1
  }
 ]
}

{
 "reactant": "Cl[C@H]1CC[C@@H](C2CCC2)C1",
 "reactions_kcal_mol": [
  {
   "product": "C1=CCC(C2CCC2)C1.Cl",
   "barrier": 57,
   "reaction_energy": 18,
   "error": 1,
   "type": "loss of hydrogen chloride"
  },
  {
   "product": "C=C(CC)[C@@H]1CC[C@H](Cl)C1",
   "barrier": 79,
   "reaction_energy": -4,
   "error": 2
  }
 ]
}

{
 "reactant": "C=C(C)[C@H]1CC[C@H](N)C1",
 "reactions_kcal_mol": [
  {
   "product": "C=C(C)C1CC=CC1.N",
   "barrier": 72,
   "reaction_energy": 14,
   "error": 1,
   "type": "loss of ammonia"
  },
  {
   "product": "C=C(C)C1C=CCC1.N",
   "barrier": 73,
   "reaction_energy": 14,
   "error": 1,
   "type": "loss of ammonia"
  },
  {
   "product": "CC1(C)[C@H]2C[C@H](N)C[C@H]21",
   "barrier": 77,
   "reaction_energy": 7,
   "error": 2
  },
  {
   "product": "C=C(C)C(CC)CC=N",
   "barrier": 99,
   "reaction_energy": 11,
   "error": 1
  },
  {
   "product": "C=C(C)C(C)CCC=N",
   "barrier": 100,
   "reaction_energy": 10,
   "error": 1
  },
  {
   "product": "C=C(C)C(C)C/C=C/N",
   "barrier": 114,
   "reaction_energy": 12,
   "error": 2
  }
 ]
}

{
 "reactant": "CS[C@H]1CC[C@H](N)C1",
 "reactions_kcal_mol": [
  {
   "product": "CS.NC1CC=CC1",
   "barrier": 71,
   "reaction_energy": 22,
   "error": 1,
   "type": "loss of methanethiol"
  },
  {
   "product": "CSC1C=CCC1.N",
   "barrier": 71,
   "reaction_energy": 13,
   "error": 1,
   "type": "loss of ammonia"
  },
  {
   "product": "CSC1CC=CC1.N",
   "barrier": 74,
   "reaction_energy": 14,
   "error": 1,
   "type": "loss of ammonia"
  },
  {
   "product": "C.N[C@@]12CC[C@@H](C1)S2",
   "barrier": 83,
   "reaction_energy": 17,
   "error": 2,
   "type": "loss of methane"
  },
  {
   "product": "CS[C@@H]1[CH-][C@@H]([NH3+])CC1",
   "barrier": 85,
   "reaction_energy": 80,
   "error": 1,
   "type": "[1,3] hydrogen shift"
  },
  {
   "product": "CSC(C)CCC=N",
   "barrier": 96,
   "reaction_energy": 10,
   "error": 1
  },
  {
   "product": "CCC(CC=N)SC",
   "barrier": 99,
   "reaction_energy": 11,
   "error": 1
  }
 ]
}

{
 "reactant": "CC(=O)C[C@H]1CC[C@@H](CCl)C1",
 "reactions_kcal_mol": [
  {
   "product": "C=C1CCC(CC(C)=O)C1.Cl",
   "barrier": 59,
   "reaction_energy": 18,
   "error": 1,
   "type": "loss of hydrogen chloride"
  }
 ]
}

{
 "reactant": "CP(C)[C@H]1CC[C@@H](C(F)(F)F)C1",
 "reactions_kcal_mol": [
  {
   "product": "C[PH]1(C)C2CCC(C(F)(F)F)C21",
   "barrier": 74,
   "reaction_energy": 56,
   "error": 1
  },
  {
   "product": "CPC.FC(F)(F)C1CC=CC1",
   "barrier": 75,
   "reaction_energy": 27,
   "error": 1
  },
  {
   "product": "CP(C)C1CCC(=C(F)F)C1.F",
   "barrier": 78,
   "reaction_energy": 30,
   "error": 1,
   "type": "loss of hydrogen fluoride"
  }
 ]
}